Calculated reaction energies (electronic energies, gas phase; products apart; closed-shell steps only; machine-learned potential, ±2 kJ/mol)

Start: C/[O+]=C(/O)CCl
* C[OH+]C(=O)CCl, reaction energy 64 kJ/mol  ([1,3] hydrogen shift)

Start: CS[C@H]1SCCS[C@@H]1C
* CCC(SC)SCC=S, reaction energy 82 kJ/mol

Start: CCC1=NNPC1
* CCC1=CP[NH2+][N-]1, reaction energy 144 kJ/mol  (hydrogen shift)
* C=C(CC)[N-][NH+]=P, reaction energy 157 kJ/mol  (ring opening)
* C/C=C1/CPNN1, reaction energy 57 kJ/mol  ([1,3] hydrogen shift)

Start: O=C1OC(Cl)CCS1
* O=CCCSC(=O)Cl, reaction energy 19 kJ/mol
* Cl.O=C1OC=CCS1, reaction energy 67 kJ/mol  (loss of hydrogen chloride)
* O=C(O)SC/C=C/Cl, reaction energy 14 kJ/mol
* O=CSCCC(=O)Cl, reaction energy 1 kJ/mol
* O=C(O)SC/C=C\Cl, reaction energy 22 kJ/mol
* C=CC(Cl)OC(O)=S, reaction energy 95 kJ/mol
* O=COC(Cl)CC=S, reaction energy 73 kJ/mol

Start: CC(N)(N)OCOCO
* C=O.CC(N)(N)OCO, reaction energy 70 kJ/mol  (loss of formaldehyde)
* CC(=N)OCOCO.N, reaction energy 42 kJ/mol  (loss of ammonia)
* C=C(N)OCOCO.N, reaction energy 95 kJ/mol  (loss of ammonia)

Start: C=NC/C(C)=C(/C)O
* CC1=C(C)OCNC1, reaction energy -44 kJ/mol
* CC(=O)C1(C)CNC1, reaction energy -4 kJ/mol
* C#N.C=C(C)C(C)O, reaction energy 31 kJ/mol  (loss of hydrogen cyanide)
* C=C(O)C1(C)CN1C, reaction energy 54 kJ/mol
* C=C1CNCC1(C)O, reaction energy -30 kJ/mol
* C.C=NCC(C)=C=O, reaction energy 82 kJ/mol  (loss of methane)